Loss of hydrogen chloride: 15 computed examples (electronic energies, gas phase; products apart; closed-shell steps only; machine-learned potential)

barrier, reaction energy in eV
ClCC1=CCO1 | C=C1C=CO1.Cl | 2.72 ± 0.02 | +0.77 ± 0.02
C[C@H]1CO[C@@H](C)[C@@H]1OCl | C[C@H]1CO[C@@H](C)C1=O.Cl | 3.28 ± 0.09 | -1.61 ± 0.03
CCC1=C(CCl)CO1 | C=C1CO/C1=C\C.Cl | 1.47 ± 0.02 | +0.61 ± 0.02
C#CCC(=O)C(O)Cl | C#CCC(=O)C=O.Cl | 1.86 ± 0.02 | +0.69 ± 0.02
CC1=CCCOC1(Cl)C#N | CC1=C(C#N)OCC=C1.Cl | 1.73 ± 0.03 | +0.48 ± 0.03
CC=C=NC(C)(Cl)Cl | CC#C/N=C(/C)Cl.Cl | 2.10 ± 0.02 | +0.65 ± 0.02
O=C(CB(O)O)C(O)Cl | Cl.O=CC(=O)CB(O)O | 1.81 ± 0.03 | +0.65 ± 0.03
CCC(Cl)CC=S | C/C=C/CC=S.Cl | 2.41 ± 0.02 | +0.82 ± 0.02
CC(C)/C=C(\O)CC(O)Cl | CC(C)/C=C(\O)CC=O.Cl | 1.59 ± 0.03 | +0.67 ± 0.03
C[C@H]1P[C@]2(Cl)CC[C@@]12Br | C[C@H]1P=C2CC[C@]21Br.Cl | 1.04 ± 0.03 | -0.48 ± 0.03
C=C(Cl)C1=C(C)CSN1C | C=C=C1C(=C)CSN1C.Cl | 2.52 ± 0.03 | +1.41 ± 0.03
COBC(C)/C=C(/Cl)Br | COBC(C)C#CBr.Cl | 3.37 ± 0.03 | +1.41 ± 0.03
C=C1NN[C@H]1[C@@](C)(N)Cl | C=C1NN/C1=C(\C)N.Cl | 3.16 ± 0.03 | +0.77 ± 0.03
CO[C@H]1N[C@@H]1Cl | COC1C=N1.Cl | 2.15 ± 0.02 | +1.01 ± 0.02
O=C(CO)CCl | Cl.O=C1COC1 | 3.04 ± 0.02 | +1.27 ± 0.02